Computed reactant, transition state and product (gas phase, no zero-point energy; from a machine-learned potential, ±3 kJ/mol)

C[C@H]1CN1[C@@H](N)[C@@](C)(N)O → CC(=O)[C@H](N)N1C[C@@H]1C.N (loss of ammonia)

25
reactant, positions in Å
C -2.58 -0.81 -1.14
C -1.64 -0.83 0.03
C -0.96 -2.07 0.46
N -0.22 -1.03 -0.25
C 0.71 -0.29 0.61
N 1.90 -1.04 0.90
C 1.14 1.03 -0.06
C -0.04 1.89 -0.47
N 2.01 1.80 0.81
O 1.89 0.67 -1.21
H -3.59 -1.06 -0.83
H -2.59 0.18 -1.61
H -2.25 -1.53 -1.89
H -1.87 -0.14 0.83
H -1.11 -2.99 -0.09
H -0.76 -2.20 1.52
H 0.22 -0.03 1.56
H 2.35 -1.29 0.03
H 1.67 -1.90 1.38
H -0.72 2.07 0.37
H 0.32 2.84 -0.84
H -0.59 1.39 -1.26
H 2.56 1.16 1.37
H 1.48 2.39 1.43
H 2.56 1.36 -1.29

25
transition state, 162 kJ/mol above the reactant
C -2.62 -0.90 -1.12
C -1.66 -0.88 0.04
C -0.96 -2.11 0.49
N -0.25 -1.08 -0.26
C 0.69 -0.31 0.54
N 1.93 -1.02 0.79
C 1.07 0.99 -0.20
C -0.12 1.90 -0.46
N 2.11 1.73 0.69
O 1.90 0.81 -1.26
H -3.62 -1.14 -0.78
H -2.65 0.07 -1.62
H -2.30 -1.64 -1.85
H -1.88 -0.16 0.82
H -1.12 -3.04 -0.03
H -0.74 -2.19 1.55
H 0.24 -0.06 1.52
H 2.38 -1.12 -0.11
H 1.74 -1.94 1.17
H -0.72 2.07 0.43
H 0.24 2.85 -0.85
H -0.73 1.43 -1.23
H 2.49 1.10 1.40
H 1.85 2.64 1.06
H 2.63 1.58 -0.35

25
product, 18 kJ/mol relative to the reactant
C -2.75 -1.15 -1.14
C -1.75 -0.95 -0.05
C -1.03 -2.08 0.57
N -0.35 -1.20 -0.38
C 0.63 -0.31 0.25
N 1.88 -0.96 0.55
C 0.90 0.82 -0.75
C -0.16 1.87 -0.89
N 2.34 2.03 1.55
O 1.91 0.82 -1.42
H -3.75 -1.32 -0.72
H -2.81 -0.28 -1.80
H -2.47 -2.01 -1.75
H -1.92 -0.10 0.61
H -1.22 -3.09 0.22
H -0.75 -1.99 1.62
H 0.22 0.12 1.17
H 2.38 -1.12 -0.31
H 1.71 -1.85 1.00
H -0.34 2.33 0.09
H 0.16 2.63 -1.60
H -1.09 1.42 -1.23
H 2.60 1.05 1.48
H 2.66 2.36 2.45
H 2.88 2.52 0.85

Changing bonds at start, saddle and product (Å; atoms numbered as listed): C7–N9 1.45, 1.55, 2.97; O10–H25 0.96, 1.40, 2.99; N9–H25 2.22, 1.18, 1.01